Isomers, calculated energies in kcal/mol (electronic energies, gas phase; best shapes found; from a machine-learned potential)

isomer,energy
CN=C=CC(=O)/C=C/N(C)O,0.0
C=N/C=C\C(=O)/C=C/N(C)O,0.9 ± 0.8
CN=C=C/C(O)=C/C1CN1O,23.6 ± 0.8

---

isomer,energy
Nc1nsc(=O)[nH]1,0.0
N#CNSC(N)=O,25.3 ± 0.5
N=C=NSC(N)=O,26.6 ± 0.5
N=C=NSC(=N)O,40.9 ± 0.5

---

isomer,energy
C=C=C=C(C=C)C(C)O,0.0
C=CC#CC(C)OC=C,3.6 ± 0.4
C=C=C=C1[C@H](C)O[C@@H]1C,9.1 ± 0.4
CC#C[C@@]12C[C@@H]1O[C@@H]2C,12.0 ± 0.4

---

isomer,energy
C=C([SiH3])/C(C=O)=C/C,0.0
C=C/C(=C\O)C(=C)[SiH3],9.1 ± 0.6
C=C([SiH2-])/C(C=[OH+])=C\C,51.9 ± 2.1